Easiest reactions found, calculated (gas phase, no zero-point energy; products apart; machine-learned potential)

Start: F[C@]1(NC[SiH3])N[C@H]1OCBr
- N=C/C(F)=N/C[SiH3].OCBr: Ea = 28.9 ± 0.7 kcal/mol   energy change -7.6 ± 0.7 kcal/mol
- N=CC(F)(NC[SiH3])OCBr: Ea = 32.0 ± 0.7 kcal/mol   energy change -18.3 ± 0.7 kcal/mol
- NC(OCBr)/C(F)=N/C[SiH3]: Ea = 35.8 ± 0.7 kcal/mol   energy change -24.6 ± 0.7 kcal/mol
- F.[SiH3]CNC1=NC1OCBr: Ea = 36.0 ± 0.7 kcal/mol   energy change 9.6 ± 0.7 kcal/mol
- F.[SiH3]C/N=C1\NC1OCBr: Ea = 47.1 ± 0.7 kcal/mol   energy change 17.5 ± 0.7 kcal/mol
- N=C(NC[SiH3])C(F)OCBr: Ea = 49.0 ± 0.7 kcal/mol   energy change -25.5 ± 0.7 kcal/mol
- FC1(NC[SiH3])C=N1.OCBr: Ea = 63.6 ± 0.7 kcal/mol   energy change 23.8 ± 0.7 kcal/mol


Start: N[C@H]1CN[C@H]1Br
- Br.NC1C=NC1: Ea = 22.9 ± 0.4 kcal/mol   energy change 23.5 ± 0.5 kcal/mol
- N/C=C/NCBr: Ea = 32.6 ± 0.4 kcal/mol   energy change -4.2 ± 0.4 kcal/mol
- C=CN.N=CBr: Ea = 62.1 ± 2.0 kcal/mol   energy change 11.9 ± 0.4 kcal/mol
- N=CC[NH2+][CH-]Br: Ea = 64.9 ± 0.4 kcal/mol   energy change 49.9 ± 0.4 kcal/mol
- [NH3+][CH-]C/N=C/Br: Ea = 78.8 ± 0.5 kcal/mol   energy change 58.2 ± 0.4 kcal/mol